Loss of acetaldehyde, calculated (electronic energies, gas phase; products apart; closed-shell steps only; machine-learned potential)

barrier, reaction energy in kJ/mol
CC(O)C(C)(C)C=S → CC(C)=CS.CC=O: 129 ± 2, 52 ± 2
C=C(O)C#CSOCC → C=C(O)C=C=S.CC=O: 136 ± 3, -75 ± 3
C=CON(C)C(=C)CCl → C=NC(=C)CCl.CC=O: 143 ± 3, -118 ± 3
CN/C=N/N([C@@H](C)O)[C@H](C)O → CC=O.CN/C=N/NC(C)O: 164 ± 3, 54 ± 3
CC(O)OCCF → CC=O.OCCF: 198 ± 2, 51 ± 2
CCOC=C=C=N → C#CC=N.CC=O: 222 ± 2, 36 ± 2
CC(O)C(C)(C)F → CC(C)F.CC=O: 403 ± 2, 74 ± 2
CCOC(=O)COC → CC=O.COC[C]O: 437 ± 1, 323 ± 1